Calculated reactions and barriers (gas phase, no zero-point energy; products apart; closed-shell steps only; from a machine-learned potential, ±2 kJ/mol)

C[NH:1][C:2](CO)(CCl)[CH3:3]>>C[NH2:1].OC[C:2](CCl)=[CH2:3]
broken N1-C2, C3-H4; formed N1-H4
barrier 296 kJ/mol, ΔE 92 kJ/mol

CN[C:1](C)([CH2:2]O)[CH2:3]Cl>>CN/[C:1](C)=[CH:2]\O.Cl[CH3:3]
broken C1-C3, C2-H4; formed C3-H4
barrier 323 kJ/mol, ΔE 86 kJ/mol

C[NH:1][C:2](C)(CO)[CH2:3]Cl>>C/[N:1]=[C:2](\C)CO.Cl[CH3:3]
broken N1-H4, C2-C3; formed C3-H4
barrier 421 kJ/mol, ΔE 61 kJ/mol

C[NH:1][C:2](C)(CO)[CH2:3]Cl>>C/[N:1]=[C:2](/C)CO.Cl[CH3:3]
broken N1-H4, C2-C3; formed C3-H4
barrier 432 kJ/mol, ΔE 87 kJ/mol